[R]CC(=O)NCCl: computed barriers for 7 substituents R (gas phase, no zero-point energy; products apart; closed-shell steps only; lowest routes found)

R = nitrosooxy: O=NOCC(=O)NCCl → CON=O.O=C=NCCl

| R | barrier (kJ/mol) | reaction energy (kJ/mol) |
|---|---|---|
| H | 364 ± 2 | 77 ± 2 |
| allyl | 366 ± 3 | 89 ± 3 |
| carboxy | 367 ± 3 | 83 ± 3 |
| 4-fluorophenyl | 367 ± 4 | 88 ± 4 |
| 2-hydroxyethyl | 378 ± 3 | 98 ± 3 |
| acetoxy | 380 ± 3 | 88 ± 3 |
| nitrosooxy | 387 ± 3 | 89 ± 3 |